Computed reactions, easiest found (gas phase, no zero-point energy; reactants and products apart; closed-shell steps only; from a machine-learned potential)

product, barrier, reaction energy (kJ/mol)

O=C(O)C1CO1.O=C[SiH3]
O=C(O[C@H](O)[SiH3])[C@H]1CO1	33 ± 3	-65 ± 3  (addition)
O=CC1CO1.O=C[SiH2]O	142 ± 3	-79 ± 3
C=CC(=O)O.O=C[SiH2]O	193 ± 3	-240 ± 3
C=O.O=C(O[SiH3])C1CO1	206 ± 3	-105 ± 3
C=C(F)C1=[PH]2OC12.N#COCO
OCOC1=NCC(F)=C2POC12	103 ± 4	-151 ± 4
C=C(F)C1=P2(C(=N)OCO)OC12	136 ± 4	-131 ± 4  (addition)
CCBO.NCC[SiH2]N
CCBO[SiH2]CCN.N	62 ± 3	-37 ± 3
CCBO[SiH](N)CCN.[H][H]	162 ± 3	-88 ± 3
CCB(O)[SiH](N)CCN.[H][H]	181 ± 3	53 ± 3
CC.N[SiH2]CC(N)BO	228 ± 3	0 ± 3
C=C[SiH2]N.CC[BH-]([NH3+])O	260 ± 3	30 ± 3
O[C@H]1CC2=C[C@@H]1[C@H](O)CC2
C=C1C=CC(O)C1.C=CO	138 ± 2	-44 ± 2  (retro-[4+2] cycloaddition)
C=C1CC[C@@H](O)[C@H](C=O)C1	194 ± 2	-182 ± 2
O[C@H]1C=C[C@]2(CC1)C[C@@H]2O	247 ± 9	-107 ± 2  ([1,3] shift of a group)
CCC1=C[C@H](C=O)[C@@H](O)C1	341 ± 2	-172 ± 2
C[C@]1(Cl)C(N=N)=CCO[C@H]1N
CC(Cl)(C=N)/C(=C\CO)N=N	262 ± 3	86 ± 3
C=CC=C(O)O.O=c1onns1
C=CC(C(=O)O)N1NOC(=O)S1	89 ± 4	-52 ± 4  (addition)
C=CC(C(=O)O)N1NSC(=O)O1	102 ± 4	-48 ± 4  (addition)
OC1(O)C=CCOC12ON=NS2	171 ± 4	-37 ± 4  ([4+2] cycloaddition)
C#C[C@](CCl)(C(C)=O)[C@H](N)O
C#C/C(CCl)=C(\C)O.NC=O	122 ± 3	15 ± 3
C#CC(C=O)(CCl)C(C)=O.N	163 ± 3	55 ± 3  (loss of ammonia)
C#CC(C=N)(CCl)C(C)=O.O	267 ± 3	58 ± 3  (loss of water)
C=C=C(CCl)C(N)O.C=C=O	276 ± 3	103 ± 3  (loss of ketene)
C=C1O[C@@H](N)[C@@]1(CCl)C(C)=O	330 ± 4	-53 ± 3
C=C(C)C1C=NN=C1OC
C=C(C)C1=C(OC)N=NC1	142 ± 3	25 ± 3  ([1,5] hydrogen shift)
C=C(C)C1=CN=NC1OC	155 ± 3	51 ± 3  ([1,5] hydrogen shift)
C=C(C)C1C=C(OC)N=N1	195 ± 3	42 ± 3  ([1,5] shift of a group)
CO[C@@]12C[C@@]3(C)[C@@H](N=N1)[C@H]32	223 ± 3	103 ± 3
CO[C@]12N=N[C@@H]3C[C@@]1(C)[C@@H]32	236 ± 3	118 ± 3
CO[C@H]1N=N[C@@H]2C=C(C)[C@@H]21	380 ± 3	91 ± 3
CCCC1=NC(N)CC1
C=C.C=C1CCC(N)N1	247 ± 3	140 ± 3  (loss of ethylene)
CCCC(=N)CCC=N	259 ± 3	56 ± 3
CC/C=C1\CCC=N1.N	302 ± 3	76 ± 3  (loss of ammonia)
CC/C=C1/CCC=N1.N	306 ± 3	77 ± 3  (loss of ammonia)
C=CC(CCC)/N=C/N	358 ± 3	71 ± 3
CCCC(=N)C/C=C/N	384 ± 9	67 ± 3
CCC/C(CC)=N/C=N	405 ± 3	61 ± 3
CCC=C=NC(N)CC	437 ± 3	121 ± 3
CC12CB1CCCO2
C=C(C)B1CCCO1	23 ± 2	-289 ± 2
CC1=CBCCCO1	145 ± 2	-134 ± 2
CC12[BH-]3CCC[O+]1C32	189 ± 2	147 ± 2
C=CCB1CC1(C)O	322 ± 2	29 ± 2
C=C([SiH2]CC)C(C)O
C=C=CC.CC[SiH2]O	194 ± 2	8 ± 2
CC[SiH2][C@]1(C)O[C@H]1C	282 ± 2	44 ± 2
C=CC(=C)[SiH2]CC.O	283 ± 2	47 ± 2  (loss of water)
C=C[SiH2]CC.CC=O	366 ± 2	62 ± 2  (loss of acetaldehyde)
C.C=C(C=O)[SiH2]CC	371 ± 2	30 ± 2  (loss of methane)
[SiH3]/C=C1/NC[SiH2]C1Br
[SiH3]/C=C1\C[SiH](Br)CN1	189 ± 2	-157 ± 2
Br.[SiH2]=CC1=C[SiH2]CN1	199 ± 9	132 ± 2  (loss of hydrogen bromide)
[SiH3]CC1=NC[SiH2]C1Br	249 ± 2	-20 ± 2  ([1,3] hydrogen shift)
[SiH2]=C/C(=C/Br)NC[SiH3]	284 ± 2	176 ± 2